Computed activation energies (gas phase, no zero-point energy; relative to separate molecules; closed-shell steps only; machine-learned potential)

**C=C(C=S)CN.F[C@]12C[C@@]1(S)O2**

| product | barrier (kcal/mol) |
|---|---|
| NC[C@@H](C=S)CS[C@@]12C[C@]1(F)O2 | 43.7 ± 0.9 |

* * *

**C=N[C@]1(N=N)CC[C@@H]1Br**

| product | barrier (kcal/mol) |
|---|---|
| C/N=C1\CCC1Br.N#N | 11.3 ± 0.7 |
| C=N[C-]1CCC(Br)[N+]1=N | 48.5 ± 0.7 |
| C=N[C-]1C(Br)CC[N+]1=N | 53.5 ± 0.8 |

* * *

**C=C(CC(C)=O)N(C)SS**

| product | barrier (kcal/mol) |
|---|---|
| CC(=O)C/C(C)=[N+](\C)S[S-] | 21.4 ± 0.7 |
| C=C(CC(C)=O)[NH+](C)S[S-] | 33.8 ± 0.7 |
| C=C(C)N(C)SS.C=C=O | 58.2 ± 0.7 |
| C=C(/C=C(\C)O)N(C)SS | 70.0 ± 0.7 |
| C=C(C)N(C)SSC(C)=O | 70.2 ± 0.7 |
| CC1C=C(N(C)SS)CO1 | 80.1 ± 2.1 |

* * *

**C=C(Cl)C1C=N1.N=C1C=C1**

| product | barrier (kcal/mol) |
|---|---|
| Cl/C1=C/C=N\C2C=C2NC1 | 22.9 ± 0.8 |
| Cl[C@]1([C@@H]2C=N2)CNC2=C[C@H]21 | 28.2 ± 0.7 |
| C=C(Cl)C1=NC1NC1C=C1 | 28.5 ± 0.7 |
| C=C(Cl)[C@]1([C@H]2C=C2N)C=N1 | 47.5 ± 0.7 |
| C=C(Cl)C1=CN1C1(N)C=C1 | 48.9 ± 0.8 |

* * *

**N=C1CC(N)CSP1**

| product | barrier (kcal/mol) |
|---|---|
| NC1=PSCC(N)C1 | 45.1 ± 0.6 |
| C=C(N)PSCC=N | 46.3 ± 0.6 |
| NC(=P)CC(N)C=S | 55.7 ± 0.6 |
| CC(N)CC(=N)P=S | 67.6 ± 2.1 |
| CC(=N)PSCC=N | 100.5 ± 0.6 |
| CSPC(=N)CC=N | 104.5 ± 0.6 |

* * *

**CC(CN)(CO)SN**

| product | barrier (kcal/mol) |
|---|---|
| C/C(=C\N)CO.[NH3+][S-] | 51.9 ± 0.6 |
| CC1(CO)C[NH2+]1.N[S-] | 72.6 ± 0.6 |
| C=C(CN)CO.NS | 79.3 ± 0.6 |
| C=O.CC(CN)SN | 94.9 ± 0.6 |
| C=N.CC(CO)SN | 104.8 ± 0.6 |

* * *

**C=C(Cl)/C(BO)=C/C**

| product | barrier (kcal/mol) |
|---|---|
| C=C/C(BO)=C(\C)Cl | 67.6 ± 0.6 |
| C/C=C1\BOCC1Cl | 83.1 ± 0.6 |

* * *

**C/C(=N/CN)SCCN**

| product | barrier (kcal/mol) |
|---|---|
| C/C(=N/CN)NCCS | 43.4 ± 0.6 |
| CC(=S)/N=C/N.CCN | 61.9 ± 0.6 |
| C=C(NCN)SCCN | 66.8 ± 0.6 |
| C=CS/C(C)=N\CN.N | 67.1 ± 0.6 |
| C/C=N/CN.NCC=S | 68.2 ± 0.6 |

* * *

**CN1CNC(N(O)C=O)O1**

| product | barrier (kcal/mol) |
|---|---|
| C=NCNC(O)N(O)C=O | 58.4 ± 0.7 |
| CN(O)C/N=C/N(O)C=O | 62.8 ± 0.7 |
| CN1CN/C(=N\C=O)O1.O | 77.1 ± 0.7 |

* * *

**C=C1N[C@](N)(Br)[C@H]1C**

| product | barrier (kcal/mol) |
|---|---|
| CC(=N)C(C)C(=N)Br | 43.2 ± 0.6 |

* * *

**CCC(C)(Br)P(C)NC**

| product | barrier (kcal/mol) |
|---|---|
| CCC(C)(C)P(Br)NC | 47.4 ± 0.7 |
| Br.C/C=C(\C)P(C)NC | 53.4 ± 0.6 |
| C/N=P/C.CCC(C)Br | 89.6 ± 0.7 |
| C.CCC(C)(Br)/P=N/C | 90.6 ± 0.6 |

* * *

**C=C(S)/C(=C\C)S/C=N\C**

| product | barrier (kcal/mol) |
|---|---|
| C/C=C1/SC(NC)CC1=S | 32.2 ± 0.7 |
| C=N[C@H]1S[C@]1(CC)C(=C)S | 48.9 ± 0.7 |
| C/C=C1/SCN(C)CC1=S | 54.2 ± 0.7 |